Isomers by computed energy, kcal/mol (gas phase, no zero-point energy; best shapes found; machine-learned potential, ±0.6 kcal/mol)

| isomer | energy |
|---|---|
| C[C@](Cl)(C#N)[C@H](O)F | 0.0 |
| C[C@@](F)(C#N)[C@@H](O)Cl | 5.0 |
| C[C@@]1(F)C(=N)O[C@H]1Cl | 16.0 |

---

| isomer | energy |
|---|---|
| CP(C)C1CC=CSC1 | 0.0 |
| C=CCC(C=S)P(C)C | 20.7 |
| C=CCS/C=C/P(C)C | 20.7 |

---

| isomer | energy |
|---|---|
| CC(C)(C)OC(=O)F | 0.0 |
| CC(C)(CF)OC=O | 15.2 |
| CC1(C)CC(O)(F)O1 | 17.9 |

---

| isomer | energy |
|---|---|
| CCC(N)N(S)C=N | 0.0 |
| CCC(N)N/C=N/S | 0.0 |
| CCC(N)/N=C/NS | 2.0 |
| CC/C=N/C(N)NS | 5.5 |

---

| isomer | energy |
|---|---|
| O=C1CNC/C1=C/O | 0.0 |
| O=CC1CNCC1=O | 1.9 |
| O=CC1=C(O)CNC1 | 2.1 |
| CNCC(=C=O)C=O | 15.2 |
| O=C[C@@H]1CN2C[C@]12O | 41.5 |

---

| isomer | energy |
|---|---|
| NCC1CC=CSC1 | 0.0 |
| C=CCC(C=S)CN | 22.6 |
| C=CCS/C=C/CN | 24.2 |

---

| isomer | energy |
|---|---|
| CN(S)CC(=N)/C=N\O | 0.0 |
| CN(S)C/C(N)=C/N=O | 1.6 |
| CN(S)CC1(N)C=NO1 | 7.8 |
| CN(S)CC(N)=C=NO | 17.6 |

---

| isomer | energy |
|---|---|
| CC/C(=C\C=S)C(C)N | 0.0 |
| CCC(=C=CS)C(C)N | 16.8 |
| CC[C@@H](C1=CS1)[C@@H](C)N | 31.6 |

---

| isomer | energy |
|---|---|
| COC/C=C/CC(C=S)NC(C)=O | 0.0 |
| C=CC(COC)S/C=C/NC(C)=O | 3.0 |
| C=C[C@@H](COC)S[C@H](C=N)C(C)=O | 14.7 |

---

| isomer | energy |
|---|---|
| CC[C@@H]1O[C@@H]([SiH2]F)[C@H](C)C1=N | 0.0 |
| CC[C@@H]1O[C@@H]([SiH3])[C@H](CF)C1=N | 52.7 |
| CC[C@@H]1O[C@@H]([SiH3])C(CF)=C1N | 54.1 |
| CCCO[C@@H]([SiH3])[C@@H](C#N)CF | 58.8 |
| C/C=C/C(=N)[C@@H](CF)[C@@H](O)[SiH3] | 59.1 |